Calculated reactions, lowest barriers found (electronic energies, gas phase; reactants and products apart; from a machine-learned potential)

**CC1=C(C=S)C1.O=c1oocc1Br**
- C[C@@]12CC1=CS[C@@]1(Br)C(=O)OO[C@H]12: barrier 16.9 ± 0.9 kcal/mol; ΔE = -36.1 ± 0.9 kcal/mol  ([4+2] cycloaddition)
- C[C@@]12CC1=CSO[C@@]21OOC=C1Br: barrier 38.4 ± 0.9 kcal/mol; ΔE = 2.7 ± 0.9 kcal/mol  ([4+2] cycloaddition)
**O=CPC1CS1**
- P=CCS.[C-]#[O+]: barrier 36.2 ± 0.7 kcal/mol; ΔE = 0.8 ± 0.4 kcal/mol  (loss of carbon monoxide)
- O=CSCC=P: barrier 40.9 ± 0.5 kcal/mol; ΔE = -5.5 ± 0.4 kcal/mol
- O=C/P=C/CS: barrier 43.9 ± 0.4 kcal/mol; ΔE = 0.9 ± 0.4 kcal/mol
- O=C/P=C\CS: barrier 45.9 ± 0.4 kcal/mol; ΔE = 4.6 ± 0.4 kcal/mol
- O/C=P/C1CS1: barrier 48.2 ± 0.5 kcal/mol; ΔE = 3.6 ± 0.4 kcal/mol  ([1,3] hydrogen shift)
- CC1SP1C=O: barrier 69.0 ± 2.1 kcal/mol; ΔE = -20.8 ± 0.4 kcal/mol
**C=C1CO/C(=C/C)C1=O**
- C=CC1=C(O)C(=C)CO1: barrier 36.3 ± 0.5 kcal/mol; ΔE = 8.3 ± 0.4 kcal/mol  ([1,5] hydrogen shift)
**ClCOC1=CC(Cl)C1**
- C=C(/C=C/Cl)OCCl: barrier 31.8 ± 0.6 kcal/mol; ΔE = -7.8 ± 0.6 kcal/mol  (ring opening)
- ClCOC1(Cl)C=CC1: barrier 37.8 ± 0.6 kcal/mol; ΔE = 2.5 ± 0.6 kcal/mol  ([1,3] shift of a group)
- C=O.ClC1=CC(Cl)C1: barrier 69.9 ± 0.6 kcal/mol; ΔE = 15.4 ± 0.6 kcal/mol  (loss of formaldehyde)